Loss of fluoromethane: 8 computed examples (gas phase, no zero-point energy; relative to the pair in contact; products in contact; closed-shell steps only; from a machine-learned potential, ±2 kJ/mol)

(reaction energy, barrier; kJ/mol)
- C=CCF.C=[O+]C → C=C[CH2+].C=O.CF: 81, 221
- CC(C)(C)CF.[Cl-] → C=C(C)C.CF.[Cl-]: 91, 454
- CC(C)CF.[Br-] → C=CC.CF.[Br-]: 97, 478
- C=[O+]C.CSCF → C=O.C=[S+]C.CF: 26, 115
- CN(C)CF.[Br-] → C=NC.CF.[Br-]: 55, 505
- C=[O+]C.FCC1CC1 → C=O.CF.[CH2+]C1CC1: 36, 83
- C=[O+]C.OCF → C=O.C=[OH+].CF: 71, 220
- C=[O+]C.FCc1ccco1 → C=C1C=CC=[O+]1.C=O.CF: 8, 232